Computed reactions and barriers (electronic energies, gas phase; products apart; closed-shell steps only)

C=C(C)[C@:1]1(C)N=C[C@@H:2]1C → C=C(C)/[C:1](C)=N\C=[CH:2]\C (ring opening): broken C1-C2; barrier 136 ± 3 kJ/mol, energy change -29 ± 3 kJ/mol

C=C(C)[C@:1]1(C)N=C[C@@H:2]1C → C=C(C)/[C:1](C)=N/C=[CH:2]\C (ring opening): broken C1-C2; barrier 157 ± 3 kJ/mol, energy change -43 ± 3 kJ/mol

CC(=[CH2:1])[C@:2]1(C)N=C[C@@H:3]1[CH3:4] → CC([CH3:1])=[C:2](C)/N=C\[CH:3]=[CH2:4] (rearrangement): broken C2-C3, C4-H5; formed C1-H5; barrier 185 ± 3 kJ/mol, energy change -24 ± 3 kJ/mol

CC(=[CH2:1])[C@@:2]1(C)[C@@H](C)C=[N:3]1 → CC1=[C:2](C)C(C)C=[N:3][CH2:1]1 ([1,3] shift of a group): broken C2-N3; formed C1-N3; barrier 190 ± 9 kJ/mol, energy change -102 ± 3 kJ/mol

CC(C)(C)[CH2:1][CH:2](CN)[F:3] → CC(C)(C)/[CH:1]=[CH:2]/CN.[FH:3] (loss of hydrogen fluoride): broken C1-H4, C2-F3; formed F3-H4; barrier 236 ± 3 kJ/mol, energy change 61 ± 3 kJ/mol

CC(C)(C)[CH2:1][CH:2](CN)[F:3] → CC(C)(C)/[CH:1]=[CH:2]\CN.[FH:3] (loss of hydrogen fluoride): broken C1-H4, C2-F3; formed F3-H4; barrier 257 ± 3 kJ/mol, energy change 79 ± 3 kJ/mol

CC(C)(C)C[CH:1]([F:2])[CH2:3]N → CC(C)(C)C/[CH:1]=[CH:3]\N.[FH:2] (loss of hydrogen fluoride): broken C1-F2, C3-H4; formed F2-H4; barrier 257 ± 3 kJ/mol, energy change 39 ± 3 kJ/mol

CC(C)(C)C[CH:1](F)C[NH2:2] → CC(C)(C)C[C-:1](F)C[NH3+:2] ([1,3] hydrogen shift): broken C1-H3; formed N2-H3; barrier 303 ± 3 kJ/mol, energy change 293 ± 3 kJ/mol

CC(C)(C)[CH2:1][CH:2](F)[CH2:3][NH2:4] → CC(C)(C)[CH2:1][CH2:3][CH:2](F)[NH2:4] (rearrangement): broken C1-C2, C3-N4; formed C1-C3, C2-N4; barrier 525 ± 3 kJ/mol, energy change -33 ± 3 kJ/mol

CC[C@@H](O)[C@H](F)[O:1][C@@H:2](C)[CH2:3]S → C/[CH:2]=[CH:3]\S.CC[C@@H](O)[C@H](F)[OH:1] (fragmentation): broken O1-C2, C3-H4; formed O1-H4; barrier 294 ± 3 kJ/mol, energy change 62 ± 3 kJ/mol

CC[C@@H](O)[C@H](F)[O:1][C@H:2](CS)[CH3:3] → CC[C@@H](O)[C@H](F)[OH:1].SC[CH:2]=[CH2:3] (fragmentation): broken O1-C2, C3-H4; formed O1-H4; barrier 298 ± 3 kJ/mol, energy change 72 ± 3 kJ/mol

CC[C@@H:1]([OH:2])[C@H:3](F)O[C@@H](C)CS → CC/[CH:1]=[C:3](/F)OC(C)CS.[OH2:2] (loss of water): broken C1-O2, C3-H4; formed O2-H4; barrier 343 ± 3 kJ/mol, energy change 75 ± 3 kJ/mol

CC[C@@H](O)[C@H](F)O[C@@H:1](C)[CH2:2][SH:3] → CC[C@@H](O)[C@H](F)O[CH2:1]C.[CH2:2]=[S:3] (fragmentation): broken C1-C2, S3-H4; formed C1-H4; barrier 373 ± 3 kJ/mol, energy change 123 ± 3 kJ/mol

C[C@@H](CS)O[C@@H](F)[C@@H:2]([CH2:1]C)[OH:3] → C[C@@H](CS)O[C@@H](F)[CH:2]=[O:3].C[CH3:1] (loss of ethane): broken C1-C2, O3-H4; formed C1-H4; barrier 388 ± 3 kJ/mol, energy change 90 ± 3 kJ/mol

CO[C:1]1([OH:2])CCSC(=[O:3])[CH2:4]1 → CO[C:1](CCSC([OH:3])=[CH2:4])=[O:2] (rearrangement): broken C1-C4, O2-H5; formed O3-H5; barrier 164 ± 3 kJ/mol, energy change 41 ± 3 kJ/mol

C[O:1][C:2]1([OH:3])CCSC(=O)C1 → C[OH:1].O=C1C[C:2](=[O:3])CCS1 (loss of methanol): broken O1-C2, O3-H4; formed O1-H4; barrier 196 ± 3 kJ/mol, energy change 52 ± 3 kJ/mol

COC1([OH:1])CC[S:2][C:3](=O)C1 → COC1(CC[SH:2])C[C:3](=O)[O:1]1 (rearrangement): broken O1-H4, S2-C3; formed O1-C3, S2-H4; barrier 238 ± 3 kJ/mol, energy change 53 ± 3 kJ/mol

C[O:1][C:2]1(O)CCSC(=O)[CH2:3]1 → C[OH:1].O=C1SCC[C:2](O)=[CH:3]1 (loss of methanol): broken O1-C2, C3-H4; formed O1-H4; barrier 255 ± 3 kJ/mol, energy change 66 ± 3 kJ/mol

COC1(O)CCSC(=[O:1])[CH2:2]1 → COC1(O)CCSC([OH:1])=[CH:2]1 ([1,3] hydrogen shift): broken C2-H3; formed O1-H3; barrier 279 ± 3 kJ/mol, energy change 65 ± 3 kJ/mol

CO[C:1]1([OH:2])CC(=O)SC[CH2:3]1 → CO[C:1](CC(=O)SC[CH3:3])=[O:2] (rearrangement): broken C1-C3, O2-H4; formed C3-H4; barrier 336 ± 3 kJ/mol, energy change -30 ± 3 kJ/mol

CP(C)C[CH2:1][CH:2](F)[F:3] → CP(C)C/[CH:1]=[CH:2]/F.[FH:3] (loss of hydrogen fluoride): broken C1-H4, C2-F3; formed F3-H4; barrier 285 ± 2 kJ/mol, energy change 90 ± 2 kJ/mol

CP(C)C[CH2:1][CH:2](F)[F:3] → CP(C)C/[CH:1]=[CH:2]\F.[FH:3] (loss of hydrogen fluoride): broken C1-H4, C2-F3; formed F3-H4; barrier 290 ± 2 kJ/mol, energy change 86 ± 2 kJ/mol

CP(C)[CH2:2][CH2:1][CH:3](F)[F:4] → CP(C)[CH2:2][CH:3](F)[CH2:1][F:4] (rearrangement): broken C1-C2, C3-F4; formed C1-F4, C2-C3; barrier 425 ± 2 kJ/mol, energy change 35 ± 2 kJ/mol

C/C(=C/[C:1]1([NH2:2])C[O:3]1)OC=O → C/C(=C/[C:1](C[OH:3])=[NH:2])OC=O (rearrangement): broken C1-O3, N2-H4; formed O3-H4; barrier 128 ± 3 kJ/mol, energy change -61 ± 3 kJ/mol

CCC1=[CH:1]C(=[NH:2])N(C)C1 → CCC1=[C:1]=C([NH2:2])N(C)C1 ([1,3] hydrogen shift): broken C1-H3; formed N2-H3; barrier 304 ± 3 kJ/mol, energy change 185 ± 3 kJ/mol

CCC1=C[C:1](=[NH:2])[N:3](C)C1 → CC/C(=C/[C:1]#[N:2])C[NH:3]C (rearrangement): broken C1-N3, N2-H4; formed N3-H4; barrier 307 ± 3 kJ/mol, energy change 49 ± 3 kJ/mol

CCC1=CC(=[NH:1])N(C)[CH2:2]1 → CCc1cc([NH2:1])n(C)[cH:2]1 ([1,5] hydrogen shift): broken C2-H3; formed N1-H3; barrier 388 ± 3 kJ/mol, energy change -15 ± 3 kJ/mol

CCC1=[CH:1][C:2](=N)[N:3](C)C1 → CCC(C[NH:3]C)=[C:1]=[C:2]=N (rearrangement): broken C1-H4, C2-N3; formed N3-H4; barrier 488 ± 3 kJ/mol, energy change 215 ± 3 kJ/mol

C[C@H:1]1[C@@H](F)C=C=CO[C@@H:2]1[Br:3] → C[C:1]1=[CH:2]OC=C=CC1F.[BrH:3] (loss of hydrogen bromide): broken C1-H4, C2-Br3; formed Br3-H4; barrier 179 ± 3 kJ/mol, energy change 68 ± 3 kJ/mol

C[C@H]1[C@@H](F)[CH:1]=C=[CH:2][O:3][C@@H:4]1Br → C[C@@H]([C@@H](F)[CH2:1]C#[CH:2])[C:4](Br)=[O:3] (rearrangement): broken C2-O3, C4-H5; formed C1-H5; barrier 185 ± 3 kJ/mol, energy change -108 ± 3 kJ/mol

C[C@H:1]1[C@@H](F)C=[C:2]=C[O:3][C@@H:4]1Br → C/[C:1](C(F)/C=[CH:2]/C=[O:3])=[CH:4]\Br (rearrangement): broken C1-H5, O3-C4; formed C2-H5; barrier 223 ± 3 kJ/mol, energy change -129 ± 3 kJ/mol

C[C@H:1]1[C@@H](F)C=C=C[O:2][C@@H:3]1Br → C/[C:1](C(F)C=C=C[OH:2])=[CH:3]\Br (rearrangement): broken C1-H4, O2-C3; formed O2-H4; barrier 293 ± 3 kJ/mol, energy change -22 ± 3 kJ/mol